Lowest calculated barriers found (electronic energies, gas phase; reactants and products apart; machine-learned potential)

CBC.N#CCO

| product | barrier (kcal/mol) | reaction energy (kcal/mol) | kind |
|---|---|---|---|
| CB(C)/N=C/CO | 8.6 ± 0.5 | -40.1 ± 0.5 | addition |
| CB(C)/N=C\CO | 9.2 ± 0.5 | -37.6 ± 0.5 | addition |
| CB(C)OCC#N.[H][H] | 14.6 ± 0.5 | -30.3 ± 0.5 |  |
| C.CBOCC#N | 19.1 ± 0.5 | -35.3 ± 0.5 |  |
| CB/N=C(\C)CO | 23.3 ± 0.5 | -35.9 ± 0.5 |  |
| CB(C)C(=N)CO | 27.8 ± 0.5 | -19.5 ± 0.5 | addition |
| CB(C)C(O)C#N.[H][H] | 29.6 ± 0.5 | 0.7 ± 0.5 |  |
| CB/C(CO)=N\C | 44.5 ± 0.5 | -0.8 ± 0.5 |  |


C[SiH2]C1=CC=CC1

| product | barrier (kcal/mol) | reaction energy (kcal/mol) | kind |
|---|---|---|---|
| C[SiH2]C1C=CC=C1 | 28.3 ± 0.5 | -1.6 ± 0.5 | [1,5] hydrogen shift |
| C[SiH2]C1=CCC=C1 | 28.8 ± 0.5 | 0.9 ± 0.5 | [1,5] hydrogen shift |


F.N#CC=O

| product | barrier (kcal/mol) | reaction energy (kcal/mol) | kind |
|---|---|---|---|
| N#CC(O)F | 39.2 ± 0.3 | -11.5 ± 0.3 | addition |
| OC1N=C1F | 46.5 ± 0.4 | 27.1 ± 0.4 |  |
| N=C(F)C=O | 48.9 ± 0.4 | -7.7 ± 0.3 | addition |
| OC=C=NF | 76.7 ± 0.5 | 62.1 ± 0.4 | addition |


C=P.N#CCCO

| product | barrier (kcal/mol) | reaction energy (kcal/mol) | kind |
|---|---|---|---|
| CPN=C=CCO | 27.5 ± 0.5 | -7.5 ± 0.5 | addition |
| CPOCCC#N | 27.9 ± 0.5 | -35.4 ± 0.5 | addition |
| OCC=C=NCP | 38.6 ± 0.5 | 9.3 ± 0.5 | addition |
| N=C1CCOCP1 | 66.6 ± 0.5 | -17.5 ± 0.5 |  |


C#N.C=CC(=C)C

| product | barrier (kcal/mol) | reaction energy (kcal/mol) | kind |
|---|---|---|---|
| CC1=CCN=CC1 | 28.5 ± 0.5 | -24.2 ± 0.5 | [4+2] cycloaddition |
| CC1=CCC=NC1 | 29.4 ± 0.5 | -24.2 ± 0.5 | [4+2] cycloaddition |
| C=CC(=C)CC=N | 33.9 ± 0.5 | -7.8 ± 0.5 | addition |
| C/C=C(/C)CC#N | 34.2 ± 0.5 | -27.4 ± 0.5 | addition |
| CC(C)=CCC#N | 35.3 ± 0.5 | -27.4 ± 0.5 | addition |


N#Cc1ccccc1.c1c[nH]cn1

| product | barrier (kcal/mol) | reaction energy (kcal/mol) | kind |
|---|---|---|---|
| N#CC1=C[C@@H]2C=C[C@H]1[C@@H]1NC=N[C@H]21 | 41.5 ± 0.9 | 16.5 ± 0.9 | [4+2] cycloaddition |
| N#C[C@]12C=C[C@H](C=C1)[C@@H]1N=CN[C@@H]12 | 42.2 ± 0.9 | 20.1 ± 0.9 | [4+2] cycloaddition |
| N=C(c1ccccc1)C1C=NC=N1 | 44.5 ± 0.9 | 10.9 ± 0.9 | addition |
| N#CC1=CCC=CC1c1c[nH]cn1 | 61.1 ± 0.9 | 7.5 ± 0.9 | addition |
| C(=Nc1ncc[nH]1)=C1C=CC=CC1 | 92.7 ± 0.9 | 34.9 ± 0.9 | addition |